[R]C(C)=C=O with hydrogen bromide (addition): computed barriers for 13 substituents R (gas phase, no zero-point energy; relative to separate molecules; lowest routes found; machine-learned potential, ±0.6 kcal/mol)

R = bromo: Br.CC(Br)=C=O → CC(Br)C(=O)Br

| R | barrier (kcal/mol) | reaction energy (kcal/mol) |
|---|---|---|
| H | 11 | -31 |
| dimethylphosphino | 9 | -27 |
| cyanomethyl | 16 | -32 |
| bromo | 12 | -33 |
| cyclobutyl | 7 | -32 |
| difluoromethyl | 15 | -29 |
| isopropyl | 8 | -31 |
| silyl | 12 | -24 |
| cyclopropyl | 7 | -31 |
| chloro | 13 | -34 |
| ethyl | 9 | -32 |
| aminomethyl | 10 | -31 |
| propargyl | 9 | -32 |